Calculated reactions, lowest barriers found (gas phase, electronic energies; products apart; ±3 kJ/mol)

reaction, barrier, reaction energy (kJ/mol)
CC/C(C(N)=O)=C(\C)NF>>CCC(=C(\N)O)/C(C)=N/F,36,10
CC/C(C(N)=O)=C(\C)NF>>CCC1(C(C)=N)OC1=N.F,125,0
CC/C(C(N)=O)=C(\C)NF>>CCC(C(N)=O)/C(C)=N/F,277,-43